Loss of ethylene: 6 computed examples (electronic energies, gas phase; closed-shell steps only)

(barrier; kJ/mol)
C/C=C(\C(=N)Cl)N(C)CC>>C=C.CC/C(=N\C)C(=N)Cl  251 ± 3
C#CC(C)(C)CC>>C=C.C=C=C(C)C  246 ± 1
CCSN(CF)[SiH2]C>>C=C.C[SiH2]N(S)CF  255 ± 3
C=C=NC(C)(C=C)CC>>C=C.C=C/N=C(\C)C=C  228 ± 3
CCCC(=O)[O-]>>C=C.C=C([O-])O  259 ± 1
C#CC/C=C/C(C)CC>>C#CCC/C=C\C.C=C  266 ± 2